Easiest reactions found, calculated (electronic energies, gas phase; products apart, ions in contact; from a machine-learned potential, ±0.03 eV)

From C=C1SCC=CC1(Cl)NC
1. C=C1SCC=C/C1=[NH+]/C.[Cl-]; Ea = 0.72 eV, ΔE = 0.11 eV
2. C=C1SC=CC=C1NC.Cl; Ea = 0.81 eV, ΔE = 0.10 eV
3. C=C1SC=CC=C1Cl.CN; Ea = 1.87 eV, ΔE = 0.45 eV
4. C=C[C@H]1CC(=S)[C@]1(Cl)NC; Ea = 2.19 eV, ΔE = 0.63 eV
5. C=C1SCCC=C1Cl.C=N; Ea = 2.25 eV, ΔE = 0.62 eV
6. C=N.CC1=C(Cl)C=CCS1; Ea = 2.37 eV, ΔE = 0.52 eV
7. C=C/C=C(\Cl)NC.C=C=S; Ea = 2.59 eV, ΔE = 1.60 eV